Easiest reactions found, calculated (electronic energies, gas phase; relative to separate molecules; products apart, ions in contact; closed-shell steps only)

reaction, barrier, reaction energy (kcal/mol)
CNCC#CF.N=CC1(O)CO1>>CNC/C=C(\F)OC1(C=N)CO1,51.3 ± 0.8,-43.5 ± 0.8
CNCC#CF.N=CC1(O)CO1>>C[NH+]1CC(OC2(C=N)CO2)[C-]1F,67.6 ± 0.9,9.2 ± 0.8
C[C@H]1S[C@@]1(C)C#CCNN>>C=CSC(C)=C=CCNN,51.5 ± 0.7,6.2 ± 0.7
C[C@H]1S[C@@]1(C)C#CCNN>>CC(=C=C=CNN)C(C)S,54.1 ± 0.7,6.7 ± 0.7
C[C@H]1S[C@@]1(C)C#CCNN>>C=C(C#CCNN)C(C)S,59.3 ± 2.1,3.4 ± 0.7
C[C@H]1S[C@@]1(C)C#CCNN>>C=CC(C)(S)C#CCNN,64.2 ± 0.7,10.4 ± 0.7
CNC(=S)[C@H](C)[C@H](Cl)PO>>CN[C@]1(S)OP[C@@H](Cl)[C@H]1C,42.6 ± 0.7,12.4 ± 0.7
CNC(=S)[C@H](C)[C@H](Cl)PO>>CNC(=S)C(C)/C=[PH+]\[O-].Cl,45.4 ± 0.7,22.7 ± 0.7
CNC(=S)[C@H](C)[C@H](Cl)PO>>CN/C(S)=C(/C)C=[PH]=[OH+].[Cl-],48.4 ± 0.7,13.9 ± 0.7
CNC(=S)[C@H](C)[C@H](Cl)PO>>CNC(=S)C(C)/C=P/O.Cl,57.8 ± 0.7,14.2 ± 0.7
CNC(=S)[C@H](C)[C@H](Cl)PO>>CC1C([S-])[NH+](C)P(O)C1Cl,58.1 ± 2.1,7.1 ± 0.7
CNC(=S)[C@H](C)[C@H](Cl)PO>>CN[C@@]1(S)[C@H](C)[C@H](Cl)P1O,60.0 ± 0.7,14.9 ± 0.7
CNC(=S)[C@H](C)[C@H](Cl)PO>>CNC(=S)C(C)C(=P)Cl.O,66.3 ± 0.7,31.8 ± 0.7
CNC(=S)[C@H](C)[C@H](Cl)PO>>C/N=C(\S)[C@H](C)[C@H](Cl)PO,75.0 ± 0.7,12.3 ± 0.7
CNC(=S)[C@H](C)[C@H](Cl)PO>>CNC(=S)C(C)CCl.O=P,78.6 ± 0.7,26.4 ± 0.7
CNC(=S)[C@H](C)[C@H](Cl)PO>>CCC(Cl)PO.CN=C=S,91.5 ± 0.7,18.7 ± 0.7
C=CC(F)=C=C=NC#CO>>OC#CN=C=C1CC=C1F,38.8 ± 0.8,2.8 ± 0.7
C=CC(F)=C=C=NC#CO>>C=CC(F)=C=C=[N+]=C=C[O-],59.1 ± 0.7,-2.1 ± 0.8
C=CC(F)=C=C=NC#CO>>C=C/C(F)=C1/C#[N+][C-]=C1O,61.1 ± 0.8,17.1 ± 0.7
C/C(N)=C(/C)SC(C)C>>C=CC.CC(=S)C(C)N,52.0 ± 0.6,26.8 ± 0.6
C/C(N)=C(/C)SC(C)C>>C=C=C(C)N.CC(C)S,90.0 ± 0.6,40.4 ± 0.6
C=C(C)C(CS)C(C)(C)Br>>C=S.CC(C)=CC(C)(C)Br,43.3 ± 0.7,26.7 ± 0.7
C=C(C)C(CS)C(C)(C)Br>>Br.C=C(C)C(CS)C(=C)C,48.2 ± 0.7,22.3 ± 0.7
C=C(C)C(CS)C(C)(C)Br>>CC(C)(Br)C1CSC1(C)C,52.5 ± 2.1,-4.9 ± 0.7
C=C(C)C(CS)C(C)(C)Br>>C[C@H]1CSC[C@@H]1C(C)(C)Br,65.4 ± 0.7,-16.8 ± 0.7
C=C(C)C(CS)C(C)(C)Br>>C=C(C)CC(C)(C)Br.C=S,82.4 ± 0.7,26.2 ± 0.7
C=C(C)C(CS)C(C)(C)Br>>C=C(C)C(S)CC(C)(C)Br,89.1 ± 0.7,-0.7 ± 0.7